[1,3] hydrogen shift, calculated (electronic energies, gas phase; closed-shell steps only; machine-learned potential)

(barrier, reaction energy; eV)
NCC(=O)NCCO → NC/C(O)=N\CCO: 2.16 ± 0.02, +0.76 ± 0.02
COCNC(=O)C(N)F → COC/N=C(/O)C(N)F: 2.26 ± 0.03, +0.71 ± 0.03
CC(=O)NC(N)C(=O)NC[SiH3] → CC(=O)NC(N)/C(O)=N\C[SiH3]: 2.35 ± 0.03, +0.84 ± 0.03
COCCNC(=O)C(N)c1ccco1 → COCC/N=C(/O)C(N)c1ccco1: 2.42 ± 0.04, +0.77 ± 0.04
CS(=O)(=O)CNC(=O)C(N)C(F)F → CS(=O)(O)=CNC(=O)C(N)C(F)F: 2.63 ± 0.04, +2.05 ± 0.04
CNC(=O)C(N)S → CN/C(O)=C(\N)S: 2.83 ± 0.02, +0.85 ± 0.02
NCC(=O)NC[N+](=O)[O-] → NCC(=O)N/C=[N+](\[O-])O: 2.87 ± 0.03, +0.79 ± 0.03
NCC(=O)NCC1CC1 → N/C=C(/O)NCC1CC1: 2.87 ± 0.03, +1.17 ± 0.03
C=CCNC(=O)C(N)C(C)=O → C=CCNC(=O)C(N)C(=C)O: 3.14 ± 0.03, +0.45 ± 0.03
COC(N)C(=O)NCN → CO/C(N)=C(\O)NCN: 3.17 ± 0.03, +1.08 ± 0.03
CSC(N)C(=O)NCS → CS/C(N)=C(/O)NCS: 3.20 ± 0.03, +0.85 ± 0.03
NC(F)C(=O)NCCc1ccccc1 → N/C(F)=C(/O)NCCc1ccccc1: 3.22 ± 0.04, +1.25 ± 0.04
O=C1CCC2=C1CC2F → OC1=CCC2=C1CC2F: 3.30 ± 0.03, +0.62 ± 0.03
CC(=O)OC(N)C(=O)NCC(F)F → C=C(O)OC(N)C(=O)NCC(F)F: 3.32 ± 0.04, +1.12 ± 0.04
CCC1C(=O)C(C)=C1C → CCC1=C(O)C(C)=C1C: 4.07 ± 0.02, +2.14 ± 0.02